Calculated start, saddle point and product (gas phase, electronic energies; from a machine-learned potential, ±1.4 kcal/mol)

C[C@@H](N=S)C(=N)[C@H]1CC1(C)C → C=C(C)C/C=C(\N)C(C)N=S

Start (Å)
C 0.85 -1.66 1.38
C -0.53 -1.12 1.73
N -0.58 -0.94 3.17
S -1.35 -2.02 4.01
C -0.76 0.22 1.04
N -0.76 1.35 1.62
C -0.93 0.10 -0.43
C -1.26 1.32 -1.25
C 0.09 0.70 -1.40
C 1.28 1.44 -0.85
C 0.37 -0.11 -2.64
H 0.98 -2.66 1.79
H 1.62 -1.01 1.79
H 0.97 -1.71 0.30
H -1.30 -1.83 1.40
H -0.59 1.22 2.62
H -1.35 -0.84 -0.76
H -1.33 2.24 -0.69
H -1.97 1.20 -2.06
H 1.65 2.15 -1.60
H 1.03 1.99 0.05
H 2.10 0.75 -0.63
H 1.15 -0.85 -2.46
H -0.53 -0.63 -2.98
H 0.70 0.54 -3.45

Saddle point (Å), 36.7 kcal/mol above the start
C 0.23 -2.20 1.11
C -0.82 -1.20 1.62
N -0.50 -0.94 3.02
S -1.26 -1.78 4.11
C -0.78 0.12 0.85
N -0.36 1.25 1.40
C -1.10 0.08 -0.50
C -1.08 1.26 -1.42
C 0.39 1.07 -1.46
C 1.19 1.86 -0.60
C 1.00 0.08 -2.40
H 0.16 -3.12 1.68
H 1.23 -1.78 1.20
H 0.04 -2.42 0.06
H -1.81 -1.65 1.53
H -0.03 1.08 2.35
H -1.30 -0.89 -0.95
H -1.38 2.19 -0.94
H -1.60 1.09 -2.35
H 0.93 2.92 -0.57
H 0.62 1.63 0.56
H 2.26 1.67 -0.62
H 1.84 -0.43 -1.95
H 0.28 -0.66 -2.75
H 1.38 0.62 -3.28

Product (Å), -1.6 kcal/mol from the start
C 0.15 -2.40 1.51
C -1.01 -1.41 1.56
N -1.22 -1.09 2.97
S -2.52 -1.62 3.66
C -0.68 -0.14 0.82
N 0.11 0.78 1.49
C -1.15 0.06 -0.43
C -0.82 1.30 -1.22
C 0.63 1.38 -1.65
C 1.42 2.38 -1.27
C 1.12 0.27 -2.53
H -0.10 -3.31 2.06
H 1.05 -1.97 1.94
H 0.35 -2.67 0.47
H -1.91 -1.86 1.13
H 0.47 0.47 2.38
H -1.78 -0.70 -0.86
H -1.06 2.19 -0.64
H -1.45 1.32 -2.12
H 1.04 3.18 -0.65
H 0.76 1.31 0.93
H 2.45 2.44 -1.58
H 2.17 0.40 -2.78
H 0.99 -0.70 -2.04
H 0.54 0.23 -3.46

Changing bonds at start, saddle and product (Å; atoms numbered as listed): C7-C9 1.53, 2.03, 2.52; C10-H21 1.09, 1.32, 2.53; N6-H21 2.47, 1.35, 1.01


C#C/N=C(C)\C(C)=C/C → CC1=C(C)C(C)C=C=N1 (ring closure (ring of 6))

Start (Å)
C -3.05 0.61 -0.50
C -2.17 0.30 0.28
N -1.31 -0.01 1.26
C -0.11 -0.38 0.99
C 0.77 -0.77 2.15
C 0.47 -0.47 -0.37
C 0.96 -1.83 -0.79
C 0.59 0.60 -1.17
C 0.19 2.01 -0.85
H -3.80 0.87 -1.20
H 1.69 -0.18 2.14
H 0.23 -0.61 3.08
H 1.05 -1.82 2.07
H 1.78 -2.17 -0.16
H 0.16 -2.57 -0.70
H 1.30 -1.81 -1.82
H 1.03 0.44 -2.15
H 1.02 2.68 -1.06
H -0.65 2.31 -1.47
H -0.10 2.13 0.19

Saddle point (Å), 36.3 kcal/mol above the start
C 2.25 -0.79 -0.55
C 2.01 0.41 -0.86
N 1.13 1.33 -1.07
C -0.09 1.11 -0.53
C -1.10 2.20 -0.73
C -0.47 -0.19 -0.15
C -1.83 -0.68 -0.59
C 0.47 -1.12 0.37
C 1.09 -0.86 1.72
H 3.00 -1.46 -0.19
H -1.56 2.48 0.21
H -1.90 1.87 -1.40
H -0.62 3.07 -1.17
H -2.07 -0.39 -1.61
H -1.88 -1.77 -0.52
H -2.62 -0.28 0.05
H 0.19 -2.17 0.23
H 1.38 0.19 1.82
H 0.36 -1.09 2.49
H 1.97 -1.48 1.90

Product (Å), 4.8 kcal/mol from the start
C 2.13 -0.42 -0.17
C 1.96 0.38 -1.20
N 1.05 0.83 -1.91
C -0.13 0.99 -1.08
C -1.03 2.10 -1.49
C -0.32 0.02 -0.17
C -1.63 -0.18 0.54
C 0.77 -1.05 0.12
C 0.76 -1.51 1.57
H 2.94 -0.39 0.55
H -1.95 2.13 -0.90
H -1.29 1.99 -2.55
H -0.52 3.05 -1.38
H -2.40 0.48 0.17
H -1.97 -1.21 0.40
H -1.53 -0.03 1.62
H 0.56 -1.91 -0.52
H 0.94 -0.67 2.25
H -0.18 -1.98 1.84
H 1.56 -2.24 1.73

Changing bonds at start, saddle and product (Å; atoms numbered as listed): C1-C8 3.70, 2.03, 1.53